Addition, calculated barrier and reaction energy (electronic energies, gas phase; relative to separate molecules; closed-shell steps only)

(barrier, reaction energy; kcal/mol)
C1=CCCSC=1.CC1=C(CBr)ON1 | CC1=NOC1(CBr)C1=CCCSC1 | 4.4 ± 1.0 | -72.7 ± 0.9
CC(=S)C1=CN1.CC1NC2=C1C2 | CC(=S)C1=C[NH+]1C12C[C-]1C(C)N2 | 8.1 ± 0.8 | -20.4 ± 2.2
CC1(N)C=NC1.OC=C=S | C[C@@]1(N)CN[C@H]1OC=C=S | 27.4 ± 0.7 | -19.8 ± 0.7
CC(=O)C(C)O.NCC=S | C[C@@H](O)[C@](C)(O)NCC=S | 27.5 ± 0.7 | -8.9 ± 0.7
NC1=CC=NC1.[SiH3]C1CN1 | N[C@@H]1C=CN([SiH2][C@@H]2CN2)C1 | 28.4 ± 0.7 | -30.8 ± 0.7
C=NC[SiH2]N.CC1=CC(O)S1 | C=C1S[C@@H](O)[C@@H]1CNC[SiH2]N | 29.7 ± 0.8 | -20.9 ± 0.8
CC(C#N)CS.OC1=CN1 | C[C@@H](/C=N/[C@H]1NC1=O)CS | 33.9 ± 0.7 | -50.4 ± 0.7
C/C=N/C=O.C=CO[SiH2]C | C=C(O[SiH2]C)C(C)/N=C\O | 34.4 ± 0.7 | -18.0 ± 0.7
C1CN2CC2O1.O=C=NC(F)=S | O=C(/N=C(/F)S)[C@@H]1CO[C@@H]2CN21 | 43.6 ± 0.8 | -15.7 ± 0.8
C=C1C=CCO1.NC1C=CON1 | C[C@@]1(N2OC=C[C@@H]2N)C=CCO1 | 45.6 ± 0.9 | -19.7 ± 0.8
CC(Cl)=C1CC1.NNC1CNS1 | C[C@@](Cl)(C1CC1)N1C[C@@H](NN)S1 | 74.6 ± 0.9 | -34.0 ± 0.8
NC(=S)C(=O)O.OC1COCS1 | NC(=S)C(O)(O)[C@@H]1OCS[C@H]1O | 76.4 ± 0.8 | -7.8 ± 0.8
CC(C)OCBr.COSC#N | COSC(=N)C(Br)OC(C)C | 89.7 ± 0.8 | -16.6 ± 0.8